Isomers by computed energy, kJ/mol (electronic energies, gas phase; best shapes found; from a machine-learned potential)

isomer,energy
OC1(F)OCCO1,0
FC1OCCOO1,286 ± 2
O=COCCOF,346 ± 2
FOC1OCCO1,379 ± 2

isomer,energy
CCC1NC=C(O)CC1=O,0
CC/C=N/C=C(/O)CC=O,52 ± 3
CCC(NC=C=O)C(C)=O,75 ± 3
CC[C@@H]1N2C=C(O)C[C@@]12O,94 ± 3

isomer,energy
CC[C@@H]1C[C@@]1(C=O)SC,0
C/C=C/C/C(=C\O)SC,14 ± 3
C=C[C@@H]1C[C@@]1(CO)SC,57 ± 3

isomer,energy
C=C(CC=O)CCC,0
CCCC1=CCOC1,7 ± 1
CC/C=C1/CCOC1,12 ± 1
CC/C=C1\CCOC1,12 ± 1
C=C(/C=C/O)CCC,18 ± 1
CCC=C1CC(O)C1,57 ± 1